Easiest reactions found, calculated (gas phase, no zero-point energy; products apart; ±3 kJ/mol)

Reactant: CBC1(C)COC(=O)C1=S
Product: CBOC/C(C)=C1/SC1=O
Reaction energy: -12 kJ/mol
Barrier: 113 kJ/mol

Reactant: CBC1(C)COC(=O)C1=S
Product: BC.CC1=COC(=O)C1=S
Reaction energy: 115 kJ/mol
Barrier: 113 kJ/mol

Reactant: CBC1(C)COC(=O)C1=S
Product: CBC1(S)C(=O)OC=C1C
Reaction energy: -11 kJ/mol
Barrier: 328 kJ/mol

Reactant: CBC1(C)COC(=O)C1=S
Product: CBC(C)(C=O)C(=S)C=O
Reaction energy: 101 kJ/mol
Barrier: 335 kJ/mol